Easiest reactions found, calculated (gas phase, no zero-point energy; products apart, ions in contact; machine-learned potential)

reaction, barrier, reaction energy (kcal/mol)
O[C@H]([SiH3])[C@](P)(OF)OBr>>F[SiH3].O/C=C(/OP)OBr,12.8 ± 0.7,-96.2 ± 0.7
O[C@H]([SiH3])[C@](P)(OF)OBr>>F[SiH3].O=C(C=[OH+])OP.[Br-],18.2 ± 0.7,-117.0 ± 2.1
O[C@H]([SiH3])[C@](P)(OF)OBr>>O[C@H]([SiH3])[C@@](F)(OP)OBr,23.2 ± 0.6,-88.9 ± 0.6
O[C@H]([SiH3])[C@](P)(OF)OBr>>O=C(P)OF.[Br-].[OH+]=C[SiH3],36.5 ± 2.1,30.4 ± 2.2
N[C@]1(O[C@H](S)Cl)CON=CS1>>Cl.NC1(OC=S)CON=CS1,32.3 ± 0.8,7.3 ± 0.8
N[C@]1(O[C@H](S)Cl)CON=CS1>>NC1(O)CON=CS1.S=CCl,43.2 ± 0.8,9.2 ± 0.8